Calculated relative energies of isomers, kJ/mol (electronic energies, gas phase; best shapes found; machine-learned potential, ±2 kJ/mol)

CC(C)=NC(=O)N[SiH3]  0
C=C(C)NC(=O)N[SiH3]  8
C=C(C)/N=C(/O)N[SiH3]  70
C=C(C)N/C(O)=N\[SiH3]  76

---

C[C@H]1PCS[C@H]1C  0
CC1CCSCP1  4
C/C=P/CSCC  90
C/C=P\CSCC  90
C=PC(C)CCS  99

---

C=CNC(=O)NCOC  0
C=C/N=C(/O)NCOC  73
C=C/N=C(\[O-])[NH2+]COC  139
C=C[NH2+]/C([O-])=N/COC  174

---

O[C@H]1C=C2C[C@@H]2CC1  0
C=C1CC1C/C=C/O  30
C=C1CC1C/C=C\O  31
C=CC(O)CC1=CC1  95
C[C@H]1[C@H](O)CC12C=C2  104
C[C@H]1[C@@H](O)[C@@H]1C1=CC1  116